[1,3] hydrogen shift: 6 computed examples (electronic energies, gas phase; closed-shell steps only; ±0.6 kcal/mol)

barrier, reaction energy in kcal/mol
CNCC(C)(C)/N=C(/C)N → C=C([NH3+])[N-]C(C)(C)CNC: 77.2, 50.1
OC1=N[C@H]2C[C@@H]12 → O=C1N[C@H]2C[C@@H]12: 47.7, -19.9
C[C@H](O)C[C@@H](N)C(N)=O → C[C@H](O)C[C@@H](N)C(=N)O: 52.9, 17.9
CCOC(C)(N)/N=N/P → CCOC(C)(N)NN=P: 41.7, -5.3
C=CC1=NCCCS1 → C=C=C1NCCCS1: 65.4, 24.9
C=C1CC(=C)[C@H](C)N[C@@H]1S → C=C1CC(=C)[C@H](C)[NH2+][C@@H]1[S-]: 30.4, 16.7